Computed reactions and their energies (gas phase, electronic energies; products apart; closed-shell steps only; from a machine-learned potential, ±0.6 kcal/mol)

reactant: C=CC(CC(C)C)NC
product: C/C=C/NC.C=C(C)C
reaction energy: 16.5 kcal/mol

reactant: C=CC(CC(C)C)NC
product: C/C=C\NC.C=C(C)C
reaction energy: 16.2 kcal/mol

reactant: C=CC(CC(C)C)NC
product: CN[C@H]1CCC[C@H](C)C1
reaction energy: -22.4 kcal/mol